Loss of hydrogen fluoride, calculated (gas phase, electronic energies; closed-shell steps only; machine-learned potential)

barrier in kcal/mol
FC(S)=C=C1OCC=C1F → F.FC1=CCOC1=C=C=S: 42.0 ± 0.7
CC[C@@H]1[C@@H](F)ON1[C@H](N)Cl → CCC1=CON1C(N)Cl.F: 65.8 ± 0.7
C=C[C@@H]1O[C@@H](Cl)[C@](C)(F)O1 → C=C[C@H]1OC(=C)[C@H](Cl)O1.F: 55.0 ± 0.7
OC(F)(F)S → F.OC(F)=S: 44.5 ± 0.4
F[C@@H]1C[C@H](Br)SCN1 → BrC1C=CNCS1.F: 44.8 ± 0.6
CCS[C@@H](/C=N/C)O[C@H](C)F → C=COC(/C=N/C)SCC.F: 55.0 ± 0.8